Calculated reaction energies (electronic energies, gas phase; relative to separate molecules; products apart, ions in contact; closed-shell steps only)

Start: CC(=O)CNC(C)=O.NN

| product | reaction energy (eV) |
|---|---|
| CC(=O)CNC(C)(O)NN | 0.09 ± 0.03 |
| C.CC(=O)CNC(=O)NN | -0.47 ± 0.03 |

Start: NC(=O)COc1ccccc1.[N-]=[N+]=N

| product | reaction energy (eV) |
|---|---|
| NC1(COc2ccccc2)N=NNO1 | 1.45 ± 0.04 |

Start: Br.NC(=O)CCF

| product | reaction energy (eV) |
|---|---|
| NC(O)(Br)CCF | 0.06 ± 0.02 |
| F.NC(=O)CCBr | -0.34 ± 0.02 |
| Br.CCF.N=C=O | 0.67 ± 0.02 |

Start: Br.C=CCC(N)=O

| product | reaction energy (eV) |
|---|---|
| CC(Br)CC(N)=O | -1.02 ± 0.02 |
| NC(=O)CCCBr | -0.99 ± 0.02 |

Start: Br.NC(=O)CCc1ccccc1

| product | reaction energy (eV) |
|---|---|
| NC(=O)CCC1=CC=CCC1Br | 0.47 ± 0.04 |
| NC(=O)CCC1=CC=CC(Br)C1 | 0.45 ± 0.04 |
| NC(=O)CCC1(Br)C=CC=CC1 | 0.60 ± 0.04 |

Start: Br.CC(=O)CC(N)=O

| product | reaction energy (eV) |
|---|---|
| CC(=O)CC(=[NH2+])O.[Br-] | -0.41 ± 0.02 |

Start: Br.CC(=O)Nc1cccs1

| product | reaction energy (eV) |
|---|---|
| CC(=O)/[NH+]=C1/CC=CS1.[Br-] | 0.08 ± 0.03 |
| CC(O)(Br)Nc1cccs1 | 0.13 ± 0.03 |
| CC(=O)NC1(Br)C=CCS1 | 0.12 ± 0.03 |

Start: Br.N#Cc1ccc(CC(N)=O)cc1

| product | reaction energy (eV) |
|---|---|
| N#C[C@@H]1C=C[C@](Br)(CC(N)=O)C=C1 | 0.78 ± 0.04 |
| N#CC1=CC=C(CC(N)=O)CC1Br | 0.48 ± 0.04 |
| N#CC1=CCC(Br)(CC(N)=O)C=C1 | 0.56 ± 0.04 |
| N#CC1=CC=C(CC(N)=O)C(Br)C1 | 0.39 ± 0.04 |

Start: Br.CC(C)(C)CC(N)=O

| product | reaction energy (eV) |
|---|---|
| CC(C)(C)CC(N)(O)Br | 0.19 ± 0.03 |
| Br.CC(C)(C)C.N=C=O | 0.64 ± 0.03 |

Start: Br.CC(=O)NC1CCC1

| product | reaction energy (eV) |
|---|---|
| Br.CCC/C=N/C(C)=O | 0.02 ± 0.03 |
| CBr.O[C]NC1CCC1 | 2.05 ± 0.03 |
| CBr.NC1CCC1.[C-]#[O+] | 1.06 ± 0.03 |

Start: Br.COCC(N)=O

| product | reaction energy (eV) |
|---|---|
| COCC(N)(O)Br | 0.13 ± 0.02 |
| C.NC(=O)COBr | 1.09 ± 0.02 |

Start: Br.NC(=O)Cc1ccc(Cl)cc1

| product | reaction energy (eV) |
|---|---|
| NC(=O)CC1=CC=C(Cl)CC1Br | 0.40 ± 0.04 |
| NC(=O)CC1=CC=C(Cl)C(Br)C1 | 0.48 ± 0.04 |
| NC(=O)CC1=CCC(Cl)(Br)C=C1 | 0.57 ± 0.04 |